[1,5] hydrogen shift: 15 computed examples (gas phase, no zero-point energy; closed-shell steps only; from a machine-learned potential)

(barrier, reaction energy; kcal/mol)
C=CCC(=O)/N=C\C1CO1>>C=CC/C(O)=N/C=C1\CO1  40.2 ± 0.7  15.0 ± 0.7
C=C=C=C(CC)NO>>CC#C/C(=C\C)NO  58.6 ± 0.6  -11.8 ± 0.6
Fc1ccc(/C=C\Cl)cc1>>FC1C=CC(=C=CCl)C=C1  110.8 ± 0.7  42.8 ± 0.7
C=C=C1C=CC=C=N1>>C=Cc1ccc#cn1  90.5 ± 2.1  -14.1 ± 2.1
COC(=O)c1ccc(O)cc1>>COC(=O)C1C=CC(=O)C=C1  113.4 ± 0.4  23.3 ± 0.5
CC(=O)N/C=N/C(=O)CC(N)=O>>C=C([O-])/[NH+]=C\NC(=O)CC(N)=O  38.0 ± 0.8  34.0 ± 0.8
C=NNC1=C(C(=S)CC)CO1>>C=N/N=C1\OC\C1=C(\S)CC  8.7 ± 0.8  -1.5 ± 0.8
C=CCC(C)/N=N/C(C)=N\C>>C=CCC(C)N/N=C(/C)N=C  30.3 ± 0.8  -1.7 ± 0.8
C=C(O)NC(=C)CC=N>>C=C([O-])/[NH+]=C(\C)CC=N  30.3 ± 0.6  15.5 ± 0.6
C[BH2-]/[NH+]=C\c1ccc(Cl)cc1>>CBN/C=C1/C=CC(Cl)=CC1  24.7 ± 0.8  -7.7 ± 0.8
COCC(=O)/N=C\C(F)F>>COC/C(O)=N/C=C(F)F  43.1 ± 0.7  9.6 ± 0.7
COC/C=N\C(C)=O>>CO/C=C/N=C(/C)O  31.8 ± 0.6  2.2 ± 0.6
N/C=N\C(=O)CC1CO1>>N=C/N=C(\O)CC1CO1  10.1 ± 0.6  7.5 ± 0.6
C=C1CCC=C1CS>>CC1=C(CS)C=CC1  76.2 ± 0.6  -2.1 ± 0.6
CC(=O)C(N)=C=CBr>>C/C(O)=C(\N)C#CBr  53.1 ± 0.7  18.5 ± 0.6